Easiest reactions found, calculated (gas phase, electronic energies; products apart; from a machine-learned potential, ±0.03 eV)

product, barrier, reaction energy (eV)

Reactions of CO[C@@]1(C)CC[C@@H]1C(=O)S
CO[C@@]1(C)CC[C@@H]1C(O)=S	1.35	0.13
C=C(CC/C=C(\O)S)OC	1.82	0.60
COC1(C)CCC1.O=C=S	3.18	-0.14